Computed activation energies (electronic energies, gas phase; closed-shell steps only; machine-learned potential)

reactant: NCC(=O)/N=C(/Br)N=C=C=S
product: NCC1=NC(Br)=NC(=C=S)O1
barrier: 12.7 ± 2.2 kcal/mol

reactant: NCSSC(=S)C1=NOCO1
product: NCSC(=S=S)C1=NOCO1
barrier: 28.4 ± 0.8 kcal/mol

reactant: NCSSC(=S)C1=NOCO1
product: NCSSC1=C(N=O)OCS1
barrier: 64.7 ± 0.8 kcal/mol

reactant: NCSSC(=S)C1=NOCO1
product: NSCSC(=S)C1=NOCO1
barrier: 70.1 ± 0.8 kcal/mol

reactant: NCSSC(=S)C1=NOCO1
product: NCSS/C([S-])=C1\NOC=[O+]1
barrier: 77.7 ± 0.8 kcal/mol

reactant: C/C=C(/C/C(CBr)=N\C)N=S
product: C=C/C(C/C(CBr)=N\C)=N\S
barrier: 21.2 ± 2.1 kcal/mol

reactant: C/C=C(/C/C(CBr)=N\C)N=S
product: C=N/C(=C\Br)C/C(CC)=N\S
barrier: 39.6 ± 2.2 kcal/mol

reactant: C/C=C(/C/C(CBr)=N\C)N=S
product: C=N[C@]1(CBr)C[C@@]1(CC)N=S
barrier: 42.6 ± 2.2 kcal/mol

reactant: CC1(C)C[C@H]2N[C@H]21
product: CC1(C)[C]NCC1
barrier: 58.0 ± 0.5 kcal/mol

reactant: CC1(C)C[C@H]2N[C@H]21
product: CC1(C)CC=NC1
barrier: 61.4 ± 0.5 kcal/mol

reactant: CC1(C)C[C@H]2N[C@H]21
product: CC(C)(C)C1C=N1
barrier: 70.1 ± 2.1 kcal/mol

reactant: CC1(C)C[C@H]2N[C@H]21
product: CC1(C)C=CC1N
barrier: 71.4 ± 0.5 kcal/mol

reactant: O/N=C1/NCCO1
product: ONC1=NCCO1
barrier: 53.8 ± 0.5 kcal/mol

reactant: O/N=C1/NCCO1
product: OCCN=C=NO
barrier: 82.0 ± 0.5 kcal/mol

reactant: CC1N2CCSN1C2
product: C=NSCC/N=C\C
barrier: 42.0 ± 2.1 kcal/mol

reactant: CC1N2CCSN1C2
product: C=NCCS/N=C/C
barrier: 47.8 ± 2.1 kcal/mol

reactant: CC1N2CCSN1C2
product: CC1N=CN1CCS
barrier: 53.0 ± 2.1 kcal/mol

reactant: CC1N2CCSN1C2
product: CC1N=CCSN1C
barrier: 53.3 ± 2.1 kcal/mol